Isomers by computed energy, kcal/mol (gas phase, electronic energies; best shapes found; ±0.5 kcal/mol)

| isomer | energy |
|---|---|
| C[C@H]1OCN[C@@H]1S | 0.0 |
| C=N[C@H](S)[C@@H](C)O | 7.0 |
| C[C@@H](O)[C@H]1SN1C | 20.0 |
| C=[NH+][C@H]([S-])[C@@H](C)O | 24.9 |

| isomer | energy |
|---|---|
| CCP1CCC1(C)CC | 0.0 |
| CCP1[C@H](C)[C@@]1(C)CC | 1.7 |
| C=CC(C)(CC)PCC | 6.6 |

| isomer | energy |
|---|---|
| C=C1CN=C(C)S1 | 0.0 |
| C=C1CC(=S)CN1 | 11.6 |
| C=C1CNC(=C)S1 | 13.3 |
| C=C=NCC(C)=S | 33.2 |
| C=C=NCC(=C)S | 36.2 |

| isomer | energy |
|---|---|
| CCC1=C(OC)[C@H](Cl)[C@H](O)C1 | 0.0 |
| C=C(CC)/C(OC)=C(/Cl)CO | 23.7 |
| C=[O+][C-](C(=C)CC)C(Cl)CO | 63.0 |